Calculated reactions (electronic energies, gas phase; from a machine-learned potential, ±1.8 kJ/mol)

Reactions of CC#CSOC

| product | barrier (kJ/mol) |
|---|---|
| C=O.CC=C=S | 149 |
| COC(C)=C=S | 231 |